Loss of ammonia, calculated barrier and reaction energy (gas phase, electronic energies; products apart; closed-shell steps only; machine-learned potential, ±3 kJ/mol)

barrier, reaction energy in kJ/mol
- NCC/C=C\F → C=C/C=C\F.N: 258, 48
- NC(=O)CS → N.O=C1CS1: 195, 154
- CC(CN)C(=O)CSCO → C=C(C)C(=O)CSCO.N: 258, 71
- CC(=O)C(C)(N)CO → C=C(CO)C(C)=O.N: 285, 75
- NC/C=C/CC=O → C=C/C=C\C=O.N: 301, 38
- CS[C@H]1CC[C@@H]1N → CSC1=CCC1.N: 279, 71
- C[C@H]1NC[C@](C)(N)NC1=O → CC1=NC(=O)C(C)NC1.N: 214, 97
- NN1C=CNC1(N)NS → N.NC1(NS)N=CC=N1: 186, -59
- C=C(COC)C(C)CN → C=C(C)C(=C)COC.N: 300, 39
- C=C1[C@H](N)N[C@@H]2O[C@H]1[C@@H]2F → C=C1C=N[C@@H]2O[C@H]1[C@@H]2F.N: 204, 50